Lowest calculated barriers found (gas phase, electronic energies; relative to separate molecules; products apart, ions in contact; closed-shell steps only; machine-learned potential)

Reactant: C=C1CCBC1=O
Product: O=C=C1CBCC1
Reaction energy: -4.0 ± 0.5 kcal/mol
Barrier: 26.8 ± 0.6 kcal/mol

Reactant: C=C1CCBC1=O
Product: C=CC(=C)C1=[O+][BH2-]1
Reaction energy: 18.3 ± 0.5 kcal/mol
Barrier: 33.1 ± 0.5 kcal/mol

Reactant: C=C1CCBC1=O
Product: B1CCC2=C1OC2
Reaction energy: 24.3 ± 0.5 kcal/mol
Barrier: 54.1 ± 0.5 kcal/mol

Reactant: C=C1CCBC1=O
Product: C=C1CCB=C1O
Reaction energy: 36.8 ± 0.5 kcal/mol
Barrier: 91.6 ± 2.1 kcal/mol

Reactant: BrC#CC#CC1CO1
Product: O=CCC#CC#CBr
Reaction energy: -23.5 ± 0.6 kcal/mol
Barrier: 48.1 ± 2.1 kcal/mol

Reactant: BrC#CC#CC1CO1
Product: CC(=O)C#CC#CBr
Reaction energy: -27.9 ± 0.6 kcal/mol
Barrier: 64.5 ± 2.1 kcal/mol

Reactant: BrC#CC#CC1CO1
Product: BrC#CC1=C=CCO1
Reaction energy: 17.1 ± 0.6 kcal/mol
Barrier: 66.2 ± 0.6 kcal/mol

Reactant: BrC#CC#CC1CO1
Product: O=CC=C=CC#CBr
Reaction energy: -23.5 ± 0.6 kcal/mol
Barrier: 89.4 ± 0.6 kcal/mol

Reactant: C=CP(C)Cl
Product: C/P=C/CCl
Reaction energy: 20.4 ± 0.3 kcal/mol
Barrier: 58.7 ± 0.4 kcal/mol

Reactant: C=CP(C)Cl
Product: C=CP=C.Cl
Reaction energy: 38.7 ± 0.3 kcal/mol
Barrier: 64.8 ± 0.4 kcal/mol

Reactant: C=CP(C)Cl
Product: CP1CC1Cl
Reaction energy: 19.6 ± 0.3 kcal/mol
Barrier: 69.3 ± 2.0 kcal/mol

Reactant: C=CP(C)Cl
Product: C[PH]1(Cl)C=C1
Reaction energy: 46.9 ± 0.3 kcal/mol
Barrier: 70.5 ± 0.4 kcal/mol

Reactant: C=CP(C)Cl
Product: C=C=PC.Cl
Reaction energy: 45.7 ± 0.3 kcal/mol
Barrier: 72.0 ± 0.4 kcal/mol

Reactant: C=CP(C)Cl
Product: CC1CP1Cl
Reaction energy: 0.2 ± 0.3 kcal/mol
Barrier: 73.3 ± 0.4 kcal/mol

Reactant: C=CP(C)Cl
Product: CP1C=C1.Cl
Reaction energy: 51.7 ± 0.3 kcal/mol
Barrier: 81.5 ± 0.3 kcal/mol

Reactant: N#CN1CNCO1
Product: C1=NCNCON=1
Reaction energy: 22.9 ± 0.5 kcal/mol
Barrier: 46.5 ± 0.5 kcal/mol

Reactant: N#CN1CNCO1
Product: C=NCON=C=N
Reaction energy: 18.0 ± 0.5 kcal/mol
Barrier: 52.8 ± 0.5 kcal/mol

Reactant: N#CN1CNCO1
Product: C=NCN(O)C#N
Reaction energy: 8.8 ± 0.5 kcal/mol
Barrier: 69.2 ± 0.5 kcal/mol

Reactant: CC1(C)NCCC1(Cl)Br
Product: CC1(C)NCC=C1Br.Cl
Reaction energy: 16.0 ± 0.6 kcal/mol
Barrier: 48.6 ± 0.6 kcal/mol

Reactant: CC1(C)NCCC1(Cl)Br
Product: Br.CC1(C)NCC=C1Cl
Reaction energy: 17.5 ± 0.7 kcal/mol
Barrier: 51.0 ± 0.6 kcal/mol

Reactant: CC1(C)NCCC1(Cl)Br
Product: C[C@@]1(Br)NCC[C@]1(C)Cl
Reaction energy: -7.3 ± 0.6 kcal/mol
Barrier: 54.9 ± 0.7 kcal/mol

Reactant: CC1(C)NCCC1(Cl)Br
Product: CC(C)=NCCC(Cl)Br
Reaction energy: 9.0 ± 0.6 kcal/mol
Barrier: 69.7 ± 0.6 kcal/mol

Reactant: CC1(C)NCCC1(Cl)Br
Product: C=NC(C)(C)C(C)(Cl)Br
Reaction energy: 14.4 ± 0.6 kcal/mol
Barrier: 116.3 ± 0.6 kcal/mol

Reactant: Cc1c[nH]c(=O)nn1.N=C1N=CCP1
Product: CC1=NN2C(=O)N[C@H]1N[C@]21N=CCP1
Reaction energy: -11.8 ± 1.0 kcal/mol
Barrier: 14.3 ± 1.0 kcal/mol

Reactant: Cc1c[nH]c(=O)nn1.N=C1N=CCP1
Product: Cc1c[nH]c(=O)[nH+]n1.[NH-]C1=PCC=N1
Reaction energy: 1.4 ± 2.2 kcal/mol
Barrier: 19.3 ± 2.2 kcal/mol

Reactant: Cc1c[nH]c(=O)nn1.N=C1N=CCP1
Product: CC1=CNC(O)(/N=C2/N=CCP2)N=N1
Reaction energy: 1.4 ± 1.0 kcal/mol
Barrier: 42.2 ± 1.0 kcal/mol